Computed reactant, transition state and product (gas phase, no zero-point energy; machine-learned potential, ±0.018 eV)

CCCC1COCS1 → CCC/C=C\OCS

Start (Å)
C 0.630 -1.089 2.790
C 0.897 -0.118 1.649
C -0.278 -0.026 0.690
C -0.036 0.901 -0.491
C -1.220 0.953 -1.455
O -1.116 -0.162 -2.321
C 0.160 -0.116 -2.895
S 1.336 0.330 -1.555
H 0.463 -2.096 2.407
H 1.468 -1.130 3.484
H -0.257 -0.797 3.354
H 1.786 -0.436 1.098
H 1.113 0.875 2.050
H -0.529 -1.019 0.308
H -1.155 0.342 1.233
H 0.207 1.906 -0.143
H -2.171 0.868 -0.933
H -1.199 1.882 -2.034
H 0.397 -1.097 -3.294
H 0.209 0.643 -3.679

Saddle point (Å), 3.26 eV above the start
C 0.922 -1.364 2.351
C 0.805 -0.112 1.494
C -0.513 -0.076 0.719
C -0.786 1.190 0.010
C -1.158 1.325 -1.365
O -1.176 0.150 -2.101
C 0.156 -0.272 -2.493
S 1.454 0.858 -2.019
H 0.852 -2.262 1.738
H 1.875 -1.391 2.875
H 0.128 -1.406 3.097
H 1.621 -0.058 0.772
H 0.880 0.779 2.122
H -0.586 -0.916 0.031
H -1.332 -0.192 1.445
H -0.705 2.114 0.576
H -2.010 1.969 -1.581
H -0.203 1.897 -1.776
H 0.350 -1.252 -2.052
H 0.133 -0.370 -3.577

Product (Å), 0.73 eV from the start
C 0.695 -1.084 2.813
C 0.410 0.036 1.824
C -0.838 -0.241 0.986
C -1.126 0.874 0.030
C -0.916 0.820 -1.282
O -0.498 -0.326 -1.906
C 0.280 -0.099 -3.051
S 1.987 0.411 -2.715
H 0.851 -2.029 2.291
H 1.586 -0.877 3.403
H -0.141 -1.219 3.501
H 1.259 0.167 1.151
H 0.285 0.981 2.358
H -0.701 -1.170 0.433
H -1.692 -0.384 1.653
H -1.504 1.808 0.422
H -1.103 1.661 -1.943
H 1.709 1.686 -2.427
H 0.355 -1.047 -3.573
H -0.192 0.640 -3.701

Changing bonds at start, saddle and product (Å; atoms numbered as listed): C4–S8 1.83, 3.04, 4.18; C5–H18 1.10, 1.19, 2.99; S8–H18 3.01, 1.97, 1.34


CC(=[OH+])C=O → CC(=O)C=[OH+] ([1,4] hydrogen shift)

Start (Å)
C -0.134 -0.134 -0.206
C 1.222 -0.577 0.063
O -0.744 -0.472 -1.248
C -0.972 0.774 0.717
O -2.074 1.022 0.309
H 1.845 0.310 0.222
H 1.220 -1.110 1.020
H 1.619 -1.199 -0.731
H -1.651 -0.061 -1.227
H -0.547 1.135 1.656

Saddle point (Å), 0.35 eV above the start
C 0.277 0.188 0.171
C -0.993 0.312 0.887
O 1.345 0.726 0.429
C 0.507 -0.688 -1.105
O 1.672 -0.571 -1.455
H -1.318 -0.683 1.202
H -1.752 0.686 0.195
H -0.894 0.972 1.742
H 1.983 0.183 -0.578
H -0.206 -1.313 -1.633

Product (Å), 0.24 eV from the start
C 0.291 0.247 0.242
C -1.039 0.290 0.878
O 1.309 0.814 0.555
C 0.520 -0.627 -1.023
O 1.678 -0.575 -1.463
H -1.342 -0.721 1.157
H -1.773 0.660 0.159
H -1.013 0.931 1.753
H 2.182 0.050 -0.849
H -0.192 -1.256 -1.550

Changing bonds at start, saddle and product (Å; atoms numbered as listed): O3–H9 1.00, 1.31, 1.82; O5–H9 1.93, 1.20, 1.01